Computed reactions, easiest found (gas phase, electronic energies; reactants and products apart; closed-shell steps only)

product, barrier, reaction energy (kJ/mol)

From CN1OCCC(=O)C1O
C=NOCC/C(O)=C/O	241 ± 3	68 ± 3
CNOCCC(=O)C=O	245 ± 3	69 ± 3
C=NC(O)C(=O)CCO	262 ± 3	-98 ± 3
C=CC(=O)C(O)N(C)O	288 ± 3	43 ± 3
C/N=C(/O)C(=O)CCO	327 ± 3	-122 ± 3
From C=C(N)SC1=NC(C)CCC1
C[C@H]1CCC[C@@]2(CC(=N)S2)N1	167 ± 3	-20 ± 3
CC(=[NH2+])SC1=CCCC(C)[N-]1	230 ± 3	185 ± 3  ([1,5] hydrogen shift)
C=C.C=C(N)SC(=C)/N=C/C	288 ± 3	200 ± 3  (retro-[4+2] cycloaddition)
C=C(N)SC(=C/CC)/N=C\C	473 ± 3	98 ± 3
From CCC/C=C/OBr
C=C.C=CCOBr	262 ± 2	120 ± 2  (loss of ethylene)
From C=C(O)C(C)(Br)C#C/N=C\C
C/C=N\C=C=C(C)Br.C=C=O	226 ± 3	65 ± 3  (loss of ketene)
C/C=N\C#CC(C)(Br)C(C)=O	254 ± 3	-51 ± 3  ([1,3] hydrogen shift)
C=C(O)C1(Br)CC1=C=NCC	344 ± 3	51 ± 3
From C=NCCC(F)(Cl)CO
FC1(Cl)CCNCOC1	220 ± 3	-28 ± 3
C=NCC/C(F)=C\O.Cl	248 ± 3	84 ± 3  (loss of hydrogen chloride)
C=NC/C=C(/F)CO.Cl	252 ± 3	108 ± 3  (loss of hydrogen chloride)
C=NC/C=C(/Cl)CO.F	274 ± 3	87 ± 3  (loss of hydrogen fluoride)
C=NCC/C(Cl)=C\O.F	289 ± 3	54 ± 3  (loss of hydrogen fluoride)
O[C@H]1CNCC[C@@]1(F)Cl	461 ± 3	-69 ± 3
From C=NC1NC(C)=C(C)SS1
C=N/C=N/C(C)=C(/C)SS	160 ± 3	57 ± 3
C=NC=S.CC(=N)C(C)=S	182 ± 3	132 ± 3  (retro-[4+2] cycloaddition)
C=NC(=S)N/C(C)=C(/C)S	212 ± 9	9 ± 3
CC1=N[C@H]2NC[C@]1(C)SS2	237 ± 3	-62 ± 3
C=NC(=S)NC(C)C(C)=S	325 ± 3	-9 ± 3
From CC[C@](CN)(SS)[C@](C)(F)Cl
C=C(F)C(CC)(CN)SS.Cl	246 ± 3	86 ± 3  (loss of hydrogen chloride)
CCC(=S)C(C)(F)Cl.NCS	280 ± 3	102 ± 3
CC[C@](C)(F)[C@](Cl)(CN)SS	308 ± 3	7 ± 3
CC.CC(F)(Cl)C(CN)=S=S	350 ± 4	105 ± 3  (loss of ethane)
C=N.CC[C@H](SS)[C@](C)(F)Cl	448 ± 3	89 ± 3
From C/C(ON)=C(\N)O
CC(=O)C(N)=O.N	50 ± 2	-252 ± 2  (loss of ammonia)
CC(=C=O)ON.N	181 ± 2	98 ± 2  (loss of ammonia)
CC(=C=N)ON.O	280 ± 2	121 ± 2  (loss of water)
C=C(ON)C(N)=O.[H][H]	334 ± 2	56 ± 2  (loss of hydrogen)
From C=C=NC=N.OC/C=C/CS
C=C(NC=N)C(/C=C\S)CO	134 ± 3	-154 ± 3  (addition)
C=C(N=C=N)C(CO)CCS	135 ± 3	-156 ± 3  (addition)
N=C/N=C\CC(/C=C/O)CS	186 ± 3	-135 ± 3  (addition)
From C#CCP.FC1=NCN=N1
C=C(CP)n1ncnc1F	94 ± 3	-250 ± 3  (addition)
Fc1ncnn1/C=C/CP	119 ± 3	-252 ± 3  (addition)
FC1=NN2CN1C=C2CP	134 ± 3	-36 ± 3  ([4+2] cycloaddition)
FC1=NN2C=C(CP)N1C2	136 ± 3	-33 ± 3  ([4+2] cycloaddition)
From CON/C(F)=C\C(=O)S
CO/N=C(F)/C=C(\O)S	37 ± 3	4 ± 3  ([1,5] hydrogen shift)
CON/C(F)=C\C(O)=S	126 ± 3	5 ± 3  ([1,3] hydrogen shift)
C=O.N=C(F)CC(=O)S	151 ± 3	-104 ± 3  (loss of formaldehyde)
From CC(C)(N)C(=C=O)C#N
CC(=O)/C(C#N)=C(\C)N	232 ± 3	-86 ± 3  ([1,3] shift of a group)
C.CC(=N)C(=C=O)C#N	414 ± 3	66 ± 3  (loss of methane)